Addition, calculated (gas phase, no zero-point energy; relative to separate molecules; closed-shell steps only)

(reaction energy, barrier; kcal/mol)
CC/C(F)=N\C.OC/N=C\[SiH3]>>C/C=C(/F)N(C)C([SiH3])NCO  -6 ± 1  39 ± 1
C#COCN=N.OCS/N=C\F>>C#CO/C=N/NN(CF)SCO  +2 ± 1  48 ± 1
FCC1CCO1.S=C=C=CCl>>F[C@@H](C(S)=C=CCl)[C@@H]1CCO1  -22 ± 1  58 ± 2
C=C1COC1S.O=CNC(=O)F>>O=CN(C[C@@H]1CO[C@@H]1S)C(=O)F  -21 ± 1  72 ± 1
C=C(P)CO.C=CCC(O)S>>OCC(=P)CCCCC(O)S  -24 ± 1  31 ± 1
C/C=C1\NC1C.ONC1C=C1Br>>C[C@@H]1N=C1[C@@H](C)[C@H]1[C@H](Br)[C@@H]1NO  -54 ± 1  20 ± 1
NNC(O)C=S.O=CC(=O)C=O>>NN[C@@H](C=S)O[C@@H](O)C(=O)C=O  -16 ± 1  37 ± 1
C=C1C=C2SC12.C=CC(=N)C#N>>C=CC(=N)C(=N)C1C(=C)C2=C1S2  +3 ± 1  48 ± 1
CC#CC(=N)N.C[C@@H](F)[C@@H](C)Br>>CC(=C=C(N)N)[C@](C)(Br)[C@@H](C)F  -12 ± 1  61 ± 1
CC1(N=S)N=N1.CSC1=C(O)C1>>C/[S+]=C1\CC1(O)N([S-])C1(C)N=N1  -18 ± 2  16 ± 2
C/N=C/CN.CC(=C=S)CN>>C=N[C@@H](CN)[C@@](C)(C=S)CN  -21 ± 1  43 ± 2
NNC(O)C=S.O=CC(=O)C=O>>O=CC(=O)[C@@H](O)NN[C@@H](O)C=S  -21 ± 1  26 ± 1
C=NCC(C)S.CSC1=COC1>>CS[C@@H]1CO[C@H]1C/N=C/[C@@H](C)S  -34 ± 1  29 ± 1
CC1=C(C)OC1.NCCOC=O>>C=C1OC[C@@]1(C)[C@@H](O)OCCN  -6 ± 1  38 ± 1
C#C/C=N/C.C=C(O)NNC>>C=C(/C=N/C)CC(=O)NNC  -69 ± 1  22 ± 1